Loss of isocyanic acid, calculated barrier (gas phase, no zero-point energy; closed-shell steps only; from a machine-learned potential, ±0.03 eV)

(barrier; eV)
C=C(C(N)OC#N)N(C)O>>C=C(C=N)N(C)O.N=C=O  0.48
N#COC1(O)CCC=N1>>N=C=O.O=C1CCC=N1  0.66
N#COC1(O)CCC=N1>>N=C=O.OC1=CCC=N1  1.08
C=C1O[C@H](C)[C@@H]1C(=N)O>>CC1=CC(C)O1.N=C=O  1.73
C=C/C(=C\CF)C(N)=O>>C=C/C=C\CF.N=C=O  3.43
C=C(SCC)C(N)=O>>C=CSCC.N=C=O  3.54
C=C1O[C@H](C)[C@@H]1C(=N)O>>C=C1CC(C)O1.N=C=O  3.67
CC(C)CNC=O>>CC(C)C.N=C=O  4.37